Easiest reactions found, calculated (gas phase, electronic energies; reactants and products apart; closed-shell steps only; from a machine-learned potential)

Reactions of C/C=C/C=O.NCON(O)O
→ CC(/C=C\O)ON(O)OCN: barrier 109 ± 3 kJ/mol; reaction energy -32 ± 3 kJ/mol
→ C/C=C/C(O)NCON(O)O: barrier 120 ± 3 kJ/mol; reaction energy -41 ± 3 kJ/mol

---

Reactions of CSC(C)=C=N.NC(=O)N(Cl)Cl
→ CS[C@@](C)(C#N)[C@@](N)(O)N(Cl)Cl: barrier 99 ± 4 kJ/mol; reaction energy -91 ± 4 kJ/mol
→ CSC(=C=N)CC(N)(O)N(Cl)Cl: barrier 310 ± 4 kJ/mol; reaction energy -5 ± 4 kJ/mol

---

Reactions of C=NC1N=C1CC
→ CCC#N.[CH]N=C: barrier 116 ± 2 kJ/mol; reaction energy 68 ± 2 kJ/mol
→ C=NC(C#N)CC: barrier 205 ± 9 kJ/mol; reaction energy -141 ± 2 kJ/mol
→ C=N[C]C(=N)CC: barrier 214 ± 2 kJ/mol; reaction energy 26 ± 2 kJ/mol
→ C#N.CCC1C=N1: barrier 228 ± 2 kJ/mol; reaction energy 48 ± 2 kJ/mol
→ CC=C=N/C=N\C: barrier 228 ± 2 kJ/mol; reaction energy -35 ± 2 kJ/mol
→ CCC/N=C\C#N: barrier 237 ± 2 kJ/mol; reaction energy -136 ± 2 kJ/mol
→ C#N.CCC1=CN1: barrier 258 ± 2 kJ/mol; reaction energy 171 ± 2 kJ/mol
→ C=N[C@@H]1C(=N)[C@@H]1C: barrier 315 ± 9 kJ/mol; reaction energy 20 ± 2 kJ/mol

---

Reactions of CNC(=O)P(O)CCOC
→ C=CP(O)C(=O)NC.CO: barrier 274 ± 3 kJ/mol; reaction energy 71 ± 3 kJ/mol
→ CNC(=O)/P=C/COC.O: barrier 297 ± 3 kJ/mol; reaction energy 152 ± 3 kJ/mol
→ CNC=O.COCCP=O: barrier 319 ± 3 kJ/mol; reaction energy 101 ± 3 kJ/mol

---

Reactions of C=N[C@]12CO[C@H](C1)C2
→ C=NC1(C)C[C]OC1: barrier 283 ± 2 kJ/mol; reaction energy 108 ± 2 kJ/mol
→ C=NC1(CO)C=CC1: barrier 320 ± 2 kJ/mol; reaction energy 16 ± 2 kJ/mol
→ C=NC1(C=O)CCC1: barrier 339 ± 9 kJ/mol; reaction energy -40 ± 2 kJ/mol

---

Reactions of CCSBCCl.FC1C=NOC1
→ CCSB(CCl)N1CC(F)CO1: barrier 78 ± 4 kJ/mol; reaction energy -174 ± 4 kJ/mol